Isomers, calculated energies in kcal/mol (gas phase, electronic energies; best shapes found; ±0.6 kcal/mol)

C/C(Br)=C\C=C=O  0.0
C=C(Br)/C=C\C=O  4.4
C[C@]1(Br)[C@@H]2C(=O)[C@@H]21  25.5

---

CBCc1ccco1  0.0
C=C1C=CC(BC)O1  14.6
CB1CC12C=CCO2  37.1
C=[BH-]CC1=[O+]CC=C1  39.2